Computed activation energies (electronic energies, gas phase; ±0.7 kcal/mol)

reaction, barrier (kcal/mol)
C[C@@H]1C(=O)S[C@]1(N)F -> C/C=C(/N)F.O=C=S | 27
C[C@@H]1C(=O)S[C@]1(N)F -> CC(C(=O)F)C(N)=S | 39
C[C@@H]1C(=O)S[C@]1(N)F -> CC1C(=N)SC1=O.F | 43
C[C@@H]1C(=O)S[C@]1(N)F -> CC(C(N)=O)C(F)=S | 44
C[C@@H]1C(=O)S[C@]1(N)F -> CC=C=O.NC(F)=S | 50
[BH3-][OH+]Cc1ccc(C)cc1 -> BO.C=C1C=CC(C)=CC1 | 38
[BH3-][OH+]Cc1ccc(C)cc1 -> [BH3-][OH+]CC1=CCC(C)=C=C1 | 112
NC[C@@]1(N)OC[C@]1(F)C#CO -> N=C(CN)OCC(F)=C=CO | 40
NC[C@@]1(N)OC[C@]1(F)C#CO -> N=C(CN)C(F)(C#CO)CO | 55
CC([O-])(O)Cc1cccs1 -> CC(O)(O)Cc1[c-]ccs1 | 19
CC([O-])(O)Cc1cccs1 -> CC(=O)O.[CH2-]c1cccs1 | 19
CC([O-])(O)Cc1cccs1 -> CC(O)(O)[CH-]c1cccs1 | 40
CC([O-])(O)Cc1cccs1 -> CC1(O)C/C(=C\C=C/[S-])O1 | 47
CC([O-])(O)Cc1cccs1 -> [CH2-]C(O)(O)Cc1cccs1 | 49
CC([O-])(O)Cc1cccs1 -> CC(O)(O)Cc1c[c-]cs1 | 79